Retro-[4+2] cycloaddition: 9 computed examples (electronic energies, gas phase; closed-shell steps only; ±0.6 kcal/mol)

barrier in kcal/mol
C[C@H]1N=C=CO[C@@]1(C)C#N>>C/C=C(/C)C#N.N#CC=O  19.2
SC1=C=CCOC1>>C=CC#CS.C=O  31.6
C=C1OC=NC(=N)O1>>C=C=O.N=C=NC=O  29.8
CC1=C(O)OCON1>>C=O.CC(=N)C(=O)O  9.7
SC1=C=CCOC1>>C#CC(=C)S.C=O  34.5
CC1=CC(N)CCC1>>C=C.C=C(C)/C=C/N  65.0
CC1=N[C@]2(C)C=C[C@H]1N2>>CC#N.Cc1ccc[nH]1  15.0
CC1=N[C]OCN1>>C=O.[C-]#[N+]C(C)=N  21.2
C/N=C1/CC=C(C)NC1>>C=C=NC.C=CC(C)=N  73.7